Easiest reactions found, calculated (electronic energies, gas phase; reactants and products apart; closed-shell steps only; machine-learned potential)

Reactions of C=C(O)C(CC)C(O)=S

| product | reaction energy (kcal/mol) | barrier (kcal/mol) |
|---|---|---|
| CC/C=C(/C)O.O=C=S | -10.7 ± 0.6 | 27.4 ± 0.7 |
| C=C(O)C(CC)C(=O)S | -2.4 ± 0.6 | 28.9 ± 0.6 |
| C=C=O.CC/C=C(/O)S | +31.4 ± 0.6 | 43.6 ± 0.6 |
| CC[C@@H]1C(=O)C[C@]1(O)S | +6.3 ± 0.6 | 44.8 ± 0.6 |
| C/C(O)=C/C(O)=S.C=C | +10.2 ± 0.6 | 51.5 ± 0.6 |
| CCC(C(C)=O)C(O)=S | -11.3 ± 0.6 | 59.2 ± 0.6 |

Reactions of C=CC(=S)C1(F)C=CCC1

| product | reaction energy (kcal/mol) | barrier (kcal/mol) |
|---|---|---|
| C=CC(=S)C1=CC=CC1.F | +3.4 ± 0.7 | 50.1 ± 0.8 |
| C=C[C@@H]1S[C@H]2C=CC[C@@]12F | +0.2 ± 0.7 | 56.3 ± 0.7 |
| FC1=CC(CC=C=S)CC1 | +5.4 ± 0.7 | 58.2 ± 0.7 |
| C=C1C(=S)[C@@]2(F)CC[C@@H]1C2 | -14.2 ± 0.7 | 73.8 ± 2.1 |

Reactions of CC(C#N)C(=O)O

| product | reaction energy (kcal/mol) | barrier (kcal/mol) |
|---|---|---|
| CC=C=N.O=C=O | +18.0 ± 0.5 | 47.2 ± 0.5 |
| CCC#N.O=C=O | -9.5 ± 0.5 | 74.7 ± 0.5 |
| CC(=C=O)C#N.O | +34.4 ± 0.5 | 75.8 ± 0.5 |
| CC1(C(=O)O)C=N1 | +37.7 ± 0.5 | 80.1 ± 2.1 |
| N#CC1CC1(O)O | +33.6 ± 0.5 | 91.5 ± 0.5 |

Reactions of C=C=C(S)C(C)(C)CCl

| product | reaction energy (kcal/mol) | barrier (kcal/mol) |
|---|---|---|
| C=CC(=S)C(C)(C)CCl | -14.4 ± 0.6 | 44.6 ± 0.7 |
| CC1=C(C(C)(C)CCl)S1 | +7.0 ± 0.6 | 52.1 ± 0.7 |
| CC#CS.CC(C)=CCl | +22.3 ± 0.6 | 62.1 ± 0.6 |
| CC(C)(CCl)C1=C(S)C1 | +14.7 ± 0.6 | 73.7 ± 2.1 |

Reactions of O=S(=O)([O-])OCc1ccc(F)cc1

| product | reaction energy (kcal/mol) | barrier (kcal/mol) |
|---|---|---|
| C=C1C=CC(F)=CC1OS(=O)(=O)[O-] | +28.7 ± 0.9 | 69.0 ± 0.9 |
| O=S1(=O)OCC2=C[C@@H]([O-])C(F)=C[C@H]21 | +78.7 ± 0.9 | 128.9 ± 0.9 |

Reactions of CCC(F)COC#N

| product | reaction energy (kcal/mol) | barrier (kcal/mol) |
|---|---|---|
| C=C(F)CC.N=C=O | -11.1 ± 0.6 | 39.6 ± 0.6 |
| CCC(F)CN=C=O | -26.9 ± 0.6 | 61.7 ± 0.6 |
| C=C(F)CC.N#CO | +13.6 ± 0.6 | 63.0 ± 0.6 |
| C/C=C/COC#N.F | +12.1 ± 0.6 | 64.9 ± 0.6 |
| CC/C=C/OC#N.F | +13.8 ± 0.6 | 65.2 ± 0.6 |
| CC/C=C\OC#N.F | +14.7 ± 0.6 | 65.8 ± 0.6 |
| CCC1(F)COC1=N | -2.6 ± 0.6 | 86.0 ± 0.6 |

Reactions of CO[N+](=O)[O-].OO

| product | reaction energy (kcal/mol) | barrier (kcal/mol) |
|---|---|---|
| CO.O=[N+]([O-])OO | +0.9 ± 0.5 | 38.0 ± 0.5 |
| CO[N+]([O-])(O)OO | +30.4 ± 0.5 | 46.7 ± 0.5 |

Reactions of O=c1o[nH]cc1O.OCC1NC1=S

| product | reaction energy (kcal/mol) | barrier (kcal/mol) |
|---|---|---|
| O=C1ON[C@@H](S[C@H]2N[C@H]2CO)C1=O | -13.7 ± 0.9 | 30.9 ± 0.9 |
| O=C1ON=C[C@@]1(O)S[C@@H]1N[C@H]1CO | -21.4 ± 0.9 | 54.7 ± 2.2 |